Computed reactions and barriers (gas phase, electronic energies; relative to separate molecules; from a machine-learned potential, ±0.8 kcal/mol)

CC/[C:3](O)=C\[OH:4].N1NC(=[C:2]=[CH2:1])S1 → CC[C:3](O)(C=[O:4])/[C:2](=C1/NNS1)[CH3:1] (addition): broken O4-H5; formed C1-H5, C2-C3; barrier 18.8 kcal/mol, reaction energy -56.7 kcal/mol

C=[C:1]=[C:2]1NNS1.CC/C(=C\O)[OH:3] → C=[C:1]([CH:2]1NNS1)[O:3]/C(=C/O)CC (addition): broken O3-H4; formed C1-O3, C2-H4; barrier 62.9 kcal/mol, reaction energy -30.6 kcal/mol